Lowest calculated barriers found (gas phase, no zero-point energy; reactants and products apart)

**O=C1C=CC(=O)N1.c1ccncc1**
  O=C1NC(=O)[C@H]2[C@@H]1[C@H]1C=C[C@@H]2N=C1   reaction energy -10.2 ± 0.9 kcal/mol, Ea = 22.2 ± 0.9 kcal/mol  ([4+2] cycloaddition)
  O=C1NC(=O)[C@H]2[C@@H]1[C@@H]1C=C[C@H]2N=C1   reaction energy -9.5 ± 0.9 kcal/mol, Ea = 23.5 ± 0.9 kcal/mol  ([4+2] cycloaddition)
  O=C1NC(=O)[C@H]2[C@@H]1C1C=CN2C=C1   reaction energy 11.9 ± 0.9 kcal/mol, Ea = 39.3 ± 0.9 kcal/mol  ([4+2] cycloaddition)
  O=C1C[C@H]([C@H]2C=C=CC=N2)C(=O)N1   reaction energy 44.9 ± 0.9 kcal/mol, Ea = 93.3 ± 0.9 kcal/mol  (addition)

* * *

**O=C1C=C(CCl)C(=O)N1.c1cc[nH]c1**
  O=C1NC(=O)[C@]2(CCl)[C@H]3C=C[C@H](N3)[C@H]12   reaction energy -7.9 ± 1.0 kcal/mol, Ea = 17.9 ± 1.0 kcal/mol  ([4+2] cycloaddition)
  C1=CN=CC1.O=C1N=C(O)C=C1CCl   reaction energy 35.8 ± 1.0 kcal/mol, Ea = 36.7 ± 1.0 kcal/mol
  O=C1NC(=O)[C@H](CCl)[C@H]1[C@H]1C=CN=C1   reaction energy -9.1 ± 1.0 kcal/mol, Ea = 46.5 ± 1.0 kcal/mol  (addition)
  O=C1C=C(CCl)C(O)(n2cccc2)N1   reaction energy -0.1 ± 1.0 kcal/mol, Ea = 46.8 ± 1.0 kcal/mol  (addition)
  O=C1NC(O)(n2cccc2)C=C1CCl   reaction energy 0.5 ± 1.0 kcal/mol, Ea = 48.5 ± 1.0 kcal/mol  (addition)
  O=C1NC2=C[C@]1(CCl)[C@@H]1C=CN[C@@H]1O2   reaction energy 67.7 ± 1.0 kcal/mol, Ea = 70.2 ± 1.0 kcal/mol  ([4+2] cycloaddition)
  O=C1NC2=C[C@]1(CCl)[C@H]1C=CN[C@H]1O2   reaction energy 67.9 ± 1.0 kcal/mol, Ea = 70.4 ± 1.0 kcal/mol  ([4+2] cycloaddition)

* * *

**O=C1C=C(c2ccco2)C(=O)N1.c1cc[nH]c1**
  O=C1NC(=O)[C@H]2C1=C1OC=C[C@H]1[C@H]1C=CN[C@@H]21   reaction energy -3.0 ± 1.2 kcal/mol, Ea = 26.5 ± 1.2 kcal/mol  ([4+2] cycloaddition)

* * *

**O=C1C=C(S)C(=O)N1.c1cc[nH]c1**
  O=C1N=C(OC2C=CCN2)C=C1S   reaction energy 24.6 ± 0.9 kcal/mol, Ea = 33.5 ± 0.9 kcal/mol  (addition)
  O=C1C=C(S)C(OC2CC=CN2)=N1   reaction energy 24.4 ± 0.9 kcal/mol, Ea = 41.0 ± 0.9 kcal/mol  (addition)
  O=C1C[C@](S)([C@@H]2C=CN=C2)C(=O)N1   reaction energy -4.5 ± 0.9 kcal/mol, Ea = 51.6 ± 0.9 kcal/mol  (addition)
  O=C1NC2=C(S)[C@H]1[C@@H]1C=CN[C@@H]1O2   reaction energy 68.6 ± 0.9 kcal/mol, Ea = 70.6 ± 0.9 kcal/mol  ([4+2] cycloaddition)

* * *

**CC(=O)OC1=CC(=O)NC1=O.c1cc[nH]c1**
  CC(=O)O[C@]12C(=O)NC(=O)[C@H]1[C@H]1C=C[C@@H]2N1   reaction energy -8.8 ± 1.1 kcal/mol, Ea = 19.1 ± 1.1 kcal/mol  ([4+2] cycloaddition)

* * *

**C#CC1=CC(=O)NC1=O.[SiH4]**
  C=C=C1C(=O)NC(=O)C1[SiH3]   reaction energy -34.5 ± 0.7 kcal/mol, Ea = 38.6 ± 0.7 kcal/mol  (addition)
  O=C1CC(=C=C[SiH3])C(=O)N1   reaction energy -37.1 ± 0.7 kcal/mol, Ea = 41.7 ± 0.7 kcal/mol  (addition)
  C#CC1([SiH3])CC(=O)NC1=O   reaction energy -29.0 ± 0.7 kcal/mol, Ea = 47.4 ± 0.7 kcal/mol  (addition)
  C#CC1C=C(O[SiH3])NC1=O   reaction energy -25.1 ± 0.7 kcal/mol, Ea = 73.3 ± 0.7 kcal/mol  (addition)

* * *

**O=C1C=C(Br)C(=O)N1.[SiH4]**
  O=C1C=C(Br)C(O[SiH3])N1   reaction energy -28.6 ± 0.6 kcal/mol, Ea = 39.8 ± 0.6 kcal/mol  (addition)
  O=C1NC(O[SiH3])C=C1Br   reaction energy -27.5 ± 0.6 kcal/mol, Ea = 41.4 ± 0.6 kcal/mol  (addition)
  O=C1C=CC(Br)(O[SiH3])N1   reaction energy -32.2 ± 0.6 kcal/mol, Ea = 42.2 ± 0.7 kcal/mol
  O=C1NC(=O)[C@H](Br)[C@H]1[SiH3]   reaction energy -32.5 ± 0.6 kcal/mol, Ea = 49.9 ± 2.1 kcal/mol  (addition)
  O=C/C=C(/Br)C(=O)N[SiH3]   reaction energy -14.5 ± 0.6 kcal/mol, Ea = 50.0 ± 0.7 kcal/mol
  O=C1C=C(Br)C(=O)N1[SiH3].[H][H]   reaction energy -8.6 ± 0.6 kcal/mol, Ea = 53.2 ± 0.6 kcal/mol
  O=C1NC(O[SiH3])=CC1Br   reaction energy -31.1 ± 0.6 kcal/mol, Ea = 71.3 ± 0.6 kcal/mol  (addition)

* * *

**NC(=O)C1=CC(=O)NC1=O.[SiH4]**
  N/C(O[SiH3])=C1/CC(=O)NC1=O   reaction energy -38.6 ± 0.8 kcal/mol, Ea = 27.3 ± 0.8 kcal/mol  (addition)
  N/C(O)=C1\C(=O)NC(=O)C1[SiH3]   reaction energy -20.5 ± 0.8 kcal/mol, Ea = 39.9 ± 0.8 kcal/mol  (addition)
  NC(O[SiH3])C1=CC(=O)NC1=O   reaction energy -21.8 ± 0.8 kcal/mol, Ea = 48.3 ± 0.8 kcal/mol  (addition)
  NC(=O)C1C=C(O[SiH3])NC1=O   reaction energy -28.9 ± 0.8 kcal/mol, Ea = 77.0 ± 0.8 kcal/mol  (addition)

* * *

**CC(=O)C1=CC(=O)NC1=O.[SiH4]**
  C/C(O[SiH3])=C1/CC(=O)NC1=O   reaction energy -48.2 ± 0.8 kcal/mol, Ea = 24.7 ± 0.8 kcal/mol  (addition)
  C/C([O-])=C1\CC(O[SiH3])=[NH+]C1=O   reaction energy -8.1 ± 0.8 kcal/mol, Ea = 41.5 ± 0.8 kcal/mol  (addition)
  CC(=O)C1C=C(O[SiH3])NC1=O   reaction energy -29.8 ± 0.8 kcal/mol, Ea = 74.6 ± 0.8 kcal/mol  (addition)

* * *

**CP(C)C.O=C1C=C([N+](=O)[O-])C(=O)N1**
  CP1(C)(C)ON(C2=CC(=O)NC2=O)O1   reaction energy -26.6 ± 1.0 kcal/mol, Ea = 11.2 ± 1.0 kcal/mol  ([3+1] cycloaddition)

* * *

**C=CO.CS(=O)C1=CC(=O)NC1=O**
  CS(=O)C1C(=O)NC(=O)C1CC=O   reaction energy -36.7 ± 0.9 kcal/mol, Ea = 20.8 ± 0.9 kcal/mol  (addition)
  C[S+]1OCC(O)C2C(=O)NC([O-])=C21   reaction energy -11.8 ± 0.9 kcal/mol, Ea = 35.4 ± 1.0 kcal/mol  ([4+2] cycloaddition)

* * *

**C=CO.O=C1C=C(CF)C(=O)N1**
  O=CC[C@H]1C(=O)NC(=O)[C@@H]1CF   reaction energy -35.3 ± 0.8 kcal/mol, Ea = 22.2 ± 0.8 kcal/mol  (addition)
  O=CCC1(CF)CC(=O)NC1=O   reaction energy -35.1 ± 0.8 kcal/mol, Ea = 24.8 ± 0.8 kcal/mol  (addition)
  C[C@H](O)[C@H]1C(=O)NC(=O)/C1=C\F   reaction energy -24.6 ± 0.8 kcal/mol, Ea = 39.4 ± 0.8 kcal/mol  (addition)